Calculated reaction energies (gas phase, electronic energies; reactants and products apart; closed-shell steps only)

reaction, reaction energy (kcal/mol)
CN=C=C(O)O.Cc1ccnnc1N>>C/N=C1\N2N=CC(C(C)=C2N)C1(O)O,-21.9 ± 1.0
CN=C=C(O)O.Cc1ccnnc1N>>CC1C=CN=NC1=N.C[NH+]=C=C([O-])O,+20.6 ± 1.0
C=C=C=NNC=C>>C=C(C#N)CC=N,-64.2 ± 0.5
C=C=C=NNC=C>>C=C=N.C=CC#N,-35.0 ± 0.5
C=C=C=NNC=C>>C#C.C=C=CN=N,+31.3 ± 0.5
CNC(=C=CO)OC>>C[NH2+]C(=C=C[O-])OC,+28.2 ± 0.6
CNC(=C=CO)OC>>CN/C(=C\C=O)OC,-36.4 ± 0.6
CNC(=C=CO)OC>>C=O.CNC#CCO,+24.8 ± 0.6
CNC(=C=CO)OC>>CNC(=O)/C(C)=C/O,-52.0 ± 0.6
CNC(=C=CO)OC>>C=N.COC#CCO,+38.1 ± 0.6
CCO[C@@H](C(C)C)[C@@H](C)Cl>>CC(C)=CC(C)Cl.CCO,+12.3 ± 0.7
C[SiH]1C=COCC1>>C[Si@@H]1CC[C@@H]1C=O,+3.4 ± 0.5
C[SiH]1C=COCC1>>C=C[SiH](C)CC=O,+3.9 ± 0.5
C[SiH]1C=COCC1>>C=C[SiH](C)/C=C\O,+11.2 ± 0.5
CC(=O)[C@@H](C)[C@H](Cl)CO>>C[C@H]1[C@H](Cl)CO[C@@]1(C)O,-5.0 ± 0.6
CC(=O)[C@@H](C)[C@H](Cl)CO>>C.C[C@@H]1C(=O)OC[C@H]1Cl,-4.6 ± 0.6
CC(=O)[C@@H](C)[C@H](Cl)CO>>CCC(Cl)COC(C)=O,-11.1 ± 0.6
CC(=O)[C@@H](C)[C@H](Cl)CO>>C=CC(Cl)CO.CC=O,+31.6 ± 0.6
CC(=O)[C@@H](C)[C@H](Cl)CO>>C=C=O.CCC(Cl)CO,+27.5 ± 0.6